Computed reactions and their energies (electronic energies, gas phase; reactants and products apart; ±0.6 kcal/mol)

{"reactant": "C=CCC(=S)S.C=NOC1=CC1", "reactions_kcal_mol": [{"product": "C=CCC(=S)SC1(ON=C)CC1", "reaction_energy": -52.5, "type": "addition"}, {"product": "C=CCC(=S)SCNOC1=CC1", "reaction_energy": -16.2, "type": "addition"}, {"product": "C=NO[C@@H]1C[C@H]1C/C=C\\C(=S)S", "reaction_energy": -53.2, "type": "addition"}]}

* * *

{"reactant": "C=C(O)ON(C)BC", "reactions_kcal_mol": [{"product": "C=NBC.CC(=O)O", "reaction_energy": -40.4, "type": "loss of acetic acid"}, {"product": "C/B=N/C.CC(=O)O", "reaction_energy": -50.0, "type": "loss of acetic acid"}, {"product": "C.C=C1OBN(C)O1", "reaction_energy": -20.4, "type": "loss of methane"}, {"product": "CBN(C)OC(C)=O", "reaction_energy": -26.7, "type": "[1,3] hydrogen shift"}, {"product": "C=C(O)OB(C)NC", "reaction_energy": -77.2}]}